Lowest calculated barriers found (electronic energies, gas phase; reactants and products apart; closed-shell steps only; from a machine-learned potential)

# CCON1CC1.NC1(NO)CC1
1. CC/C(N)=[NH+]/[O-].CCON1CC1; barrier 63.8 ± 0.8 kcal/mol, energy change -17.7 ± 0.8 kcal/mol

* * *

# C[C@@H](Cl)[C@@H](CO)N1N=CO1
1. C[C@@H](Cl)[C@@H](CO)/N=N/C=O; barrier 17.6 ± 0.7 kcal/mol, energy change -35.2 ± 0.7 kcal/mol
2. C1N=NO1.CC(Cl)/C=C\O; barrier 56.8 ± 0.7 kcal/mol, energy change +15.2 ± 0.7 kcal/mol

* * *

# C#CC[C@@H]1O[C@H]1C(=O)OC
1. C=C=CC(C=O)C(=O)OC; barrier 56.4 ± 0.4 kcal/mol, energy change -20.7 ± 0.4 kcal/mol
2. C#CCC(=O)CC(=O)OC; barrier 59.2 ± 2.0 kcal/mol, energy change -26.3 ± 0.4 kcal/mol
3. C#C/C=C\C(O)C(=O)OC; barrier 61.5 ± 0.4 kcal/mol, energy change -13.9 ± 0.4 kcal/mol

* * *

# COC(C)C1=NCCNC1=O
1. COC(C)C1=NCCN=C1O; barrier 47.7 ± 0.8 kcal/mol, energy change +10.4 ± 0.8 kcal/mol
2. COC(C)C1=C([O-])[NH2+]CC=N1; barrier 67.8 ± 0.8 kcal/mol, energy change +38.8 ± 0.8 kcal/mol
3. C.CC(=O)C1=NCCNC1=O; barrier 89.0 ± 2.1 kcal/mol, energy change -0.9 ± 0.8 kcal/mol
4. C=NC(=O)[C@@H](N=C)[C@H](C)OC; barrier 95.1 ± 0.8 kcal/mol, energy change +32.7 ± 0.8 kcal/mol
5. COC(C)C1=NCCN1C=O; barrier 97.8 ± 0.8 kcal/mol, energy change -0.5 ± 0.8 kcal/mol
6. CO[C@@H](C)[C@]12N=CCN1C2=O.[H][H]; barrier 98.8 ± 0.8 kcal/mol, energy change +65.6 ± 0.8 kcal/mol
7. COC(C)[C]N1CCNC1=O; barrier 103.8 ± 0.8 kcal/mol, energy change +42.1 ± 0.8 kcal/mol
8. C=NC(=O)/C(=N\C)C(C)OC; barrier 117.0 ± 0.8 kcal/mol, energy change +31.5 ± 0.8 kcal/mol